Substitution at oxygen: 9 computed examples (gas phase, electronic energies; reactants and products apart; closed-shell steps only; from a machine-learned potential, ±0.6 kcal/mol)

barrier, reaction energy in kcal/mol
C=[N+](C)[O-].CP(C)CC=O | C=NC.CP(C)(=O)CC=O | 34 | -66
C#[N+][O-].CC(=O)P(C)C | C#N.CC(=O)P(C)(C)=O | 38 | -81
C#[N+][O-].CS(=O)CC=O | C#N.CS(=O)(=O)CC=O | 44 | -64
C#[N+][O-].CSC(C)=O | C#N.CC(=O)S(C)=O | 49 | -25
O=CC[N+](=O)[O-].P | O=CCN=O.O=[PH3] | 52 | -18
C#[N+][O-].CC(=O)c1cccs1 | C#N.CC(=O)C1=CC=CS1=O | 55 | -10
C=[N+](C)[O-].CC(=O)NC(C)=O | C=NC.CC(=O)[NH+]([O-])C(C)=O | 70 | 45
CS(=O)CC=O.S | CSCC=O.O=[SH2] | 77 | 17
CC=O.O=[N+]([O-])O | C/C=[O+]\[O-].O=NO | 82 | 63